Computed reactions and their energies (electronic energies, gas phase; reactants and products apart; machine-learned potential, ±0.6 kcal/mol)

# C1=C2CCNN2N1.O=CC1=CC1O

| product | reaction energy (kcal/mol) | kind |
|---|---|---|
| [O-]/C=C1/[C@@H](O)[C@@H]1[C@]12C=[NH+]N1NCC2 | -7.1 | addition |

# C=CC1=CC1(N)F

| product | reaction energy (kcal/mol) | kind |
|---|---|---|
| C=CC1=C(N)C1F | -2.8 | [1,3] shift of a group |

# CNC1CN=C(C)S1

| product | reaction energy (kcal/mol) | kind |
|---|---|---|
| C/[NH+]=C/C/N=C(/C)[S-] | +25.2 | ring opening |
| CC1=NCC([S-])[NH+]1C | +27.6 | [1,3] shift of a group |
| CN.Cc1nccs1 | +4.4 | loss of methylamine |
| CNC/C=N\C(C)=S | +21.4 |  |
| C=C1NCC(NC)S1 | +12.1 | [1,3] hydrogen shift |

# C/C=C(/S)[C@@H](S)[C@H](C)O

| product | reaction energy (kcal/mol) | kind |
|---|---|---|
| CC/C(S)=C/S.CC=O | +13.2 | loss of acetaldehyde |
| CC[C@@]1(S)S[C@H]1[C@H](C)O | -2.7 |  |
| CCC(=S)[C@@H](S)[C@H](C)O | -3.4 | [1,3] hydrogen shift |
| C=C/C(S)=C\C(C)O.S | +22.0 | loss of hydrogen sulfide |
| C=CC(S)/C(S)=C\C.O | +19.1 | loss of water |